Easiest calculated reactions found for CC(C)C=O, by partner (gas phase, no zero-point energy; relative to separate molecules; closed-shell steps only)

- N,N-dimethylvinylamine → CC(C)=COC(C)N(C)C (barrier 116 ± 3 kJ/mol, reaction energy -41 ± 3 kJ/mol)
- trimethylphosphine → C=P(C)(C)OCC(C)C (barrier 233 ± 3 kJ/mol, reaction energy -16 ± 3 kJ/mol)
- dimethylamine → CC(C)C(O)N(C)C (barrier 98 ± 2 kJ/mol, reaction energy -60 ± 2 kJ/mol)
- vinyl alcohol → CC(C)C(O)CC=O (barrier 62 ± 1 kJ/mol, reaction energy -101 ± 1 kJ/mol)
- furan → CC(C)[C@@H]1O[C@@H]2C=C[C@H]1O2 (barrier 116 ± 2 kJ/mol, reaction energy +13 ± 2 kJ/mol)
- phosphine → CC(C)C(O)P (barrier 179 ± 2 kJ/mol, reaction energy -49 ± 2 kJ/mol)
- ethanol → CCOC(O)C(C)C (barrier 128 ± 1 kJ/mol, reaction energy -60 ± 1 kJ/mol)
- nitrone → CC(C)C1OCN(C)O1 (barrier 35 ± 3 kJ/mol, reaction energy -85 ± 3 kJ/mol)
- imidazole → CC(C)[C@@H](O)[C@H]1C=NC=N1 (barrier 147 ± 3 kJ/mol, reaction energy +5 ± 3 kJ/mol)
- hydrogen fluoride → CC(C)C(O)F (barrier 137 ± 2 kJ/mol, reaction energy -48 ± 2 kJ/mol)